Computed reactions and their energies (gas phase, no zero-point energy; reactants and products apart; from a machine-learned potential, ±0.8 kcal/mol)

{
 "reactant": "CC(=[OH+])C(C=N)[B-]12NN1C2(Cl)Br",
 "reactions_kcal_mol": [
  {
   "product": "C/C(O)=C/C=N.N=B/N=C(\\Cl)Br",
   "reaction_energy": -73.8
  },
  {
   "product": "Br.CC(=O)C(C=N)B1NN=C1Cl",
   "reaction_energy": -29.5,
   "type": "loss of hydrogen bromide"
  }
 ]
}

* * *

{
 "reactant": "O=C(CO)NS.S=CCOCS",
 "reactions_kcal_mol": [
  {
   "product": "OCC(O)(NS)SCOCC=S",
   "reaction_energy": -2.9,
   "type": "addition"
  },
  {
   "product": "OC/C(=N/S)OC(S)COCS",
   "reaction_energy": 0.0,
   "type": "addition"
  },
  {
   "product": "O=C(COSCCOCS)NS",
   "reaction_energy": -5.3,
   "type": "addition"
  },
  {
   "product": "COCS.O=C(COC=S)NS",
   "reaction_energy": -1.2
  }
 ]
}